Isomers, calculated energies in kcal/mol (gas phase, electronic energies; best shapes found; from a machine-learned potential, ±0.8 kcal/mol)

| isomer | energy |
|---|---|
| CC(=O)[C@@]1(O)C=CCC[C@@H]1F | 0.0 |
| C=C1O[C@H]2CC[C@H](F)[C@]1(O)C2 | 1.7 |
| O=CC[C@@]1(O)C=CCC[C@@H]1F | 5.7 |
| CC(=O)[C@@]12O[C@@H]1CCC[C@@H]2F | 11.0 |
| C=CCCC(F)C(=O)C(C)=O | 17.2 |